Addition, calculated barrier (electronic energies, gas phase; relative to separate molecules; closed-shell steps only; machine-learned potential)

barrier in kcal/mol
Br.C#CC=O | C#CC(O)Br | 19.4 ± 0.3
C=CC=O.CO | COC/C=C\O | 21.1 ± 0.3
N=C=C=C=S.SC1C=CCC1 | N#CC(=C=S)[C@H]1CCC[C@@H]1S | 28.7 ± 0.8
CS(=O)C=O.[SiH4] | CS(=O)CO[SiH3] | 31.6 ± 0.4
C=P.CSc1ccco1 | C=P[C@H]1C=C[C@H](SC)O1 | 34.8 ± 0.7
C1=CCC=C1.c1ccoc1 | C1=CC(C2C=COC2)C=C1 | 36.6 ± 0.4
C=C(C)c1ccco1.CC(=O)O | CC(=O)OCC(C)c1ccco1 | 42.6 ± 0.5
O=CO.O=Cc1cccs1 | O=COC1CC=C(C=O)S1 | 44.6 ± 0.7
CSC=O.c1cc[nH]c1 | CS[C@H](O)[C@@H]1C=CN=C1 | 45.6 ± 0.7
N#CC=O.O | N=C(O)C=O | 52.3 ± 0.3
O=Cc1ccco1.c1ccoc1 | O=C[C@H]1C=C[C@H](c2ccoc2)O1 | 56.1 ± 0.5
CC(=O)C=O.P | CC(C=O)OP | 59.8 ± 0.4
F.O=COc1ccccc1 | O=COC1(F)C=CC=CC1 | 60.6 ± 0.7
NC=O.Oc1ccccc1 | O=CN[C@@H]1C=C[C@@H](O)C=C1 | 76.7 ± 0.7
C=COC.CC(=O)NC=O | C=COCC(C)(O)NC=O | 90.6 ± 0.7